Computed reactions, easiest found (electronic energies, gas phase; ±3 kJ/mol)

product, barrier, reaction energy (kJ/mol)

C=C(N=O)C(C)CCC
CCCC(C)C1=NOC1	152	-8  (ring closure (ring of 4))